Computed reactions and their energies (gas phase, no zero-point energy; reactants and products apart; closed-shell steps only)

# CO/C=C(\C)C(S)CN
→ CO[C@@H]1S[C@@H](CN)[C@H]1C: energy change -4.1 ± 0.6 kcal/mol
→ COC[C@@]1(C)NC[C@H]1S: energy change 11.6 ± 0.6 kcal/mol
→ C=N.CO/C=C(\C)CS: energy change 23.8 ± 0.6 kcal/mol

* * *

# C#CC1NCN(C)S1
→ C=C=CSN(C)C=N: energy change -3.7 ± 0.6 kcal/mol
→ C#C/C=N\C[NH+](C)[S-]: energy change 19.2 ± 0.6 kcal/mol
→ CN1C[NH+]2C=[C-]C2S1: energy change 57.9 ± 0.6 kcal/mol  (ring closure (ring of 4))
→ C#C.CN1CN=CS1: energy change 18.6 ± 0.6 kcal/mol  (loss of acetylene)

* * *

# N=C1C(=O)CCC1=S
→ N=C1C(=O)CC=C1S: energy change -7.7 ± 0.6 kcal/mol  ([1,3] hydrogen shift)
→ N=C=C(S)CC=C=O: energy change 29.7 ± 0.6 kcal/mol
→ N#CC(=S)CC[C]O: energy change 56.0 ± 0.6 kcal/mol
→ N=C1C(=S)CC1C=O: energy change 20.3 ± 0.6 kcal/mol
→ [NH2+]=C1C(=O)CC=C1[S-]: energy change 2.5 ± 2.1 kcal/mol  ([1,4] hydrogen shift)
→ O=C1CCC(=S)C=N1: energy change -5.0 ± 0.6 kcal/mol

* * *

# CCC(O)(O)C(C)N=O
→ C/C=N\O.CCC(=O)O: energy change -16.9 ± 0.6 kcal/mol
→ CCC(=O)C(C)N=O.O: energy change 9.3 ± 0.6 kcal/mol  (loss of water)
→ C/C=N\O.CC=C(O)O: energy change 9.8 ± 0.6 kcal/mol
→ CC/C(O)=C(/C)N=O.O: energy change 9.3 ± 0.6 kcal/mol  (loss of water)
→ CC/C(O)=C(\C)N=O.O: energy change 6.5 ± 0.6 kcal/mol  (loss of water)
→ CCC(O)(O)/C(C)=N/O: energy change -17.6 ± 0.6 kcal/mol  ([1,3] hydrogen shift)

* * *

# S=C1C=CCC2CNCN12
→ [S-]C1=CC=CC2CNC[NH+]12: energy change 30.4 ± 0.7 kcal/mol  (hydrogen shift)
→ [S-]C1=CCCC2CNC=[N+]12: energy change 15.8 ± 0.7 kcal/mol  (hydrogen shift)
→ [S-]C1=CCCC2=[N+]1CNC2: energy change 27.6 ± 0.7 kcal/mol  (hydrogen shift)
→ C=NCC1CC=CC(=S)N1: energy change 10.9 ± 0.7 kcal/mol
→ SC1=N\CNC/C=C/C=C\1: energy change 48.5 ± 0.7 kcal/mol

* * *

# C=CF.CN(F)C(N)=O
→ CN(F)C(=N)OCCF: energy change 1.6 ± 0.6 kcal/mol  (addition)
→ CC(F)OC(=N)N(C)F: energy change -6.6 ± 0.6 kcal/mol  (addition)
→ CN(F)C(=O)NCCF: energy change -20.0 ± 0.6 kcal/mol  (addition)

* * *

# CC(=C=S)C#N.NC1=NOSS1
→ CC(=C=S)C(=N)N1OSSC1=N: energy change -0.8 ± 0.8 kcal/mol  (addition)
→ CC(C#N)(C=S)N1OSSC1=N: energy change -5.7 ± 0.8 kcal/mol  (addition)

* * *

# CO[C@@]1(O)C[C@H](C)OC1=C=O
→ COC(=O)CC(C)OC#CO: energy change 21.0 ± 0.4 kcal/mol
→ CC1CC(=O)C(=C=O)O1.CO: energy change 4.5 ± 0.5 kcal/mol  (loss of methanol)
→ C=O.CC1CC(O)=C(C=O)O1: energy change 5.0 ± 0.5 kcal/mol  (loss of formaldehyde)
→ C=CCC(O)(OC)C(=O)C=O: energy change -5.4 ± 0.5 kcal/mol
→ COC1=CC(C)OC1=C=O.O: energy change 15.4 ± 0.5 kcal/mol  (loss of water)

* * *

# CON(C)C=O.O=C=C=C(S)S
→ COC(=C=O)C(S)(S)N(C)C=O: energy change -43.8 ± 0.8 kcal/mol

* * *

# N#COC1=C(C(=N)O)C1
→ N#CN/C(O)=C1/CC1=O: energy change -19.3 ± 0.6 kcal/mol  ([1,5] shift of a group)
→ N#COC1=C(C(N)=O)C1: energy change -10.6 ± 0.6 kcal/mol  ([1,3] hydrogen shift)
→ N=C(O)C1=C=C1.N=C=O: energy change 8.0 ± 0.6 kcal/mol  (loss of isocyanic acid)
→ N#COC1=C(C#N)C1.O: energy change 12.4 ± 0.6 kcal/mol  (loss of water)
→ N#COC1=CC/1=C(\N)O: energy change 24.7 ± 0.6 kcal/mol  ([1,5] hydrogen shift)
→ C#N.N=C(O)C1=CC1=O: energy change -12.6 ± 0.6 kcal/mol  (loss of hydrogen cyanide)
→ N#COC1=CC1.N=C=O: energy change 6.1 ± 0.6 kcal/mol  (loss of isocyanic acid)

* * *

# C/C(S)=C(/N)N1CO1
→ CC(=[SH+])/C(N)=N/C[O-]: energy change 6.9 ± 2.1 kcal/mol  (ring opening)
→ CC(S)/C(N)=N\C=O: energy change -69.5 ± 0.6 kcal/mol
→ C=C(S)/C(N)=N/CO: energy change -52.0 ± 0.6 kcal/mol

* * *

# Cl[C@@H]1[C@@H](Br)[C@H]1Br.O=C=NC1=C2CN2O1
→ O=C(/N=C1/ON2C[C@@H]12)[C@]1(Cl)[C@H](Br)[C@@H]1Br: energy change -55.2 ± 1.0 kcal/mol  (addition)